Isomers by computed energy, kcal/mol (electronic energies, gas phase; best shapes found; from a machine-learned potential, ±0.6 kcal/mol)

isomer,energy
N/N=C(\F)[C@@H](O)[C@@H]1CCCO1,0.0
N/N=C(F)/C(O)=C/CCCO,3.7
NN[C@@]1(F)O[C@H]1[C@@H]1CCCO1,19.1

isomer,energy
N/C(O)=C1/COC(CO)=CS1,0.0
N[C@@H](O)[C@]12CO/C(=C\O)[C@H]1S2,0.6
[NH3+]/C([O-])=C1/COC(CO)=CS1,18.0

isomer,energy
ClC1CC=CCO1,0.0
C=CCC(=O)CCl,3.1
ClCC1C=CCO1,5.1
O=CC/C=C/CCl,5.3
O=CC/C=C\CCl,6.8
OC/C=C\C=C\Cl,14.7

isomer,energy
C[C@@H]1/C(=C/C=S)PC[C@@H]1C,0.0
C=C1C[C@@H](C=S)[C@H](P)[C@@H]1C,13.5
C=C(C)C(C)C(=P)/C=C\S,23.0
C=C(C)C(C)/C(P)=C/C=S,23.1
C=C(C)[C@@H](C)C(=P)[C@@H]1CS1,24.1

isomer,energy
CC=C=CCSN=O,0.0
CC#CC(CS)N=O,5.4
CC#CC1CSN1O,9.9

isomer,energy
CC1(C)CC(=O)N1O,0.0
C=C(C)C/C(O)=N\O,5.1
CC(C)=C/C(O)=[NH+]/[O-],6.7
CC1(C)CC1(O)N=O,27.9

isomer,energy
N=C(N)OCCCl,0.0
CC(Cl)O/N=C\N,32.2
N/C=N\OCCCl,38.4

isomer,energy
C=C1CSC(F)C(=O)S1,0.0
C=C1CSC(F)C(=S)O1,12.3
C=C(C)OC(=S)C(F)=S,21.3
CC(=O)CSC(F)=C=S,25.6
C=C(CF)OC(=S)C=S,28.8
C=C=CSC(F)C(=O)S,29.8

isomer,energy
CC[C@@]1(O)OC=N[C@@H]1O,0.0
CCC(O)(C=O)OC=N,10.4
CC[C@@]1(O)OC=[NH+][C@@H]1[O-],21.6

isomer,energy
CCC(C)/C(C)=C/C=N,0.0
C[C@@H]1[C@@H](C)C1(C)/C=C/N,11.3
CC[C@@H]1C[C@]1(C)/C=C/N,11.3
CCC(C)C(C)=C=CN,18.1